Lowest calculated barriers found (gas phase, no zero-point energy; reactants and products apart; closed-shell steps only; machine-learned potential)

{
 "reactant": "C=[N+](C)[O-].SC1=CC1",
 "reactions_kcal_mol": [
  {
   "product": "CN1C[C@H]2C[C@@]2(S)O1",
   "reaction_energy": -52.3,
   "barrier": 5.9,
   "error": 0.6,
   "type": "[3+2] cycloaddition"
  },
  {
   "product": "CN(O)CSC1=CC1",
   "reaction_energy": -20.9,
   "barrier": 6.0,
   "error": 0.6,
   "type": "addition"
  },
  {
   "product": "C=C(S)C=O.C=NC",
   "reaction_energy": -75.0,
   "barrier": 31.4,
   "error": 0.6
  },
  {
   "product": "C=NC.OSC1=CC1",
   "reaction_energy": -21.7,
   "barrier": 42.2,
   "error": 0.6
  }
 ]
}

* * *

{
 "reactant": "N/C(O)=N/C(N)CO",
 "reactions_kcal_mol": [
  {
   "product": "N.NC(=O)/N=C/CO",
   "reaction_energy": 8.1,
   "barrier": 13.9,
   "error": 0.6,
   "type": "loss of ammonia"
  },
  {
   "product": "N.NC(=O)/N=C\\CO",
   "reaction_energy": 11.2,
   "barrier": 20.9,
   "error": 0.6,
   "type": "loss of ammonia"
  },
  {
   "product": "N[C@H]1CO[C@@](N)(O)N1",
   "reaction_energy": 5.4,
   "barrier": 41.7,
   "error": 0.6
  },
  {
   "product": "N=C(O)NC(N)CO",
   "reaction_energy": 5.2,
   "barrier": 46.8,
   "error": 0.6,
   "type": "[1,3] hydrogen shift"
  },
  {
   "product": "CO.N/C=N\\C(N)=O",
   "reaction_energy": 3.6,
   "barrier": 60.4,
   "error": 0.6,
   "type": "loss of methanol"
  },
  {
   "product": "N=C=NC(N)CO.O",
   "reaction_energy": 28.5,
   "barrier": 61.2,
   "error": 0.6,
   "type": "loss of water"
  },
  {
   "product": "NC1=NC(N)CO1.O",
   "reaction_energy": 8.1,
   "barrier": 62.5,
   "error": 0.6,
   "type": "loss of water"
  }
 ]
}

* * *

{
 "reactant": "CC(=O)NC1=CC1.CP(C)C",
 "reactions_kcal_mol": [
  {
   "product": "CC(=O)N[C@]1(P(C)C)C[C@H]1C",
   "reaction_energy": -48.6,
   "barrier": 76.5,
   "error": 2.2
  }
 ]
}

* * *

{
 "reactant": "C=CCOC([SiH3])(CC)CN",
 "reactions_kcal_mol": [
  {
   "product": "C=CCO[SiH2]C(CC)CN",
   "reaction_energy": -40.6,
   "barrier": 50.4,
   "error": 0.7
  },
  {
   "product": "CCC1([SiH3])CNCCCO1",
   "reaction_energy": -13.3,
   "barrier": 61.8,
   "error": 0.7
  },
  {
   "product": "C=CCOC([SiH3])CC.C=N",
   "reaction_energy": 22.8,
   "barrier": 102.7,
   "error": 0.7
  }
 ]
}